Calculated reactions, lowest barriers found (electronic energies, gas phase; products apart; closed-shell steps only; machine-learned potential, ±3 kJ/mol)

reaction, reaction energy, barrier (kJ/mol)
S=COc1ccccc1 >> O=C1C=CC=CC1C=S  81  263
S=COc1ccccc1 >> C1=C[C@@H]2C3=C[C@H]1S[C@H]2O3  320  331
S=COc1ccccc1 >> O=C=S.c1ccccc1  -100  337
S=COc1ccccc1 >> S=COC1=C=CC=CC1  311  446